Hydrogen transfer between molecules: 9 computed examples (gas phase, no zero-point energy; relative to separate molecules; products in contact; closed-shell steps only)

barrier, reaction energy in kcal/mol
- C1=CC(c2ccncc2)CC1.NO → C1=CC(C2C=C[N-]C=C2)CC1.[NH2+]=O: 63 ± 2, 57 ± 2
- CCS/N=C/Br.CS/C(C)=N/O → CC/[S+]=N/CBr.CS/C(C)=N/[O-]: 45 ± 2, 42 ± 2
- C=C(N)OCO.C=C(O)C(=O)S → C=C(O)C(=O)[S-].CC(=[NH2+])OCO: 5 ± 1, -3 ± 1
- C/C(N)=C(\N)O.CS/C(S)=C/Cl → C/C(N)=C(\[NH-])O.C/[S+]=C(\S)CCl: 56 ± 2, 30 ± 2
- CCNP.FC1=CN=NC1 → CCN[PH-].FC1=CN=[NH+]C1: 28 ± 1, 19 ± 2
- Cl.O=[N+]([O-])C1C=CCC1 → O=[N+](O)C1C=CCC1.[Cl-]: 29 ± 1, 27 ± 1
- NN/C=C(\N)O.Nc1cnccn1 → N=C(O)/C=[NH+]/N.NC1=NC=C[N-]C1: 38 ± 1, 35 ± 2
- O=[N+]([O-])/C=C\CF.[CH2-][S+](C)C → C[S+](C)C.[O-][N+]([O-])=C/C=C/F: 34 ± 1, -21 ± 1
- C1=CC(c2cccs2)CC1.O=[O+][O-] → C1=C/C(=C2/C=CCC2)[S+]=C1.[O-]OO: 12 ± 2, -10 ± 2